Loss of acetaldehyde, calculated reaction energy and barrier (gas phase, electronic energies; products apart; closed-shell steps only; from a machine-learned potential)

(reaction energy, barrier; kJ/mol)
C=C(C#COC)OC(C)O | CC=O.COC#CC(C)=O | -1 ± 2 | 131 ± 2
C=CC(CO)OCC | C/C=C/CO.CC=O | 23 ± 1 | 194 ± 1
CC(O)NC=S | CC=O.N=CS | 116 ± 2 | 201 ± 2
C=COCC(CC)OC=C | C=CO/C=C\CC.CC=O | 26 ± 2 | 217 ± 2
C=C[C@@](O)(CN)[C@@H](C)O | C/C=C(\O)CN.CC=O | 52 ± 3 | 218 ± 3
C=CC(CO)OCC | C/C=C\CO.CC=O | 30 ± 1 | 220 ± 1
C=COCC(CC)OC=C | C=COC/C=C\C.CC=O | 33 ± 2 | 223 ± 2
C=C(C=S)OCC | C=C=CS.CC=O | 103 ± 2 | 249 ± 2
CC(O)NC=S | CC=O.NC=S | 69 ± 2 | 252 ± 2
CC(=O)C/C=C(\C)[SiH](C)Cl | C=CC(=C)[SiH](C)Cl.CC=O | 119 ± 3 | 271 ± 3
C[C@H](CCOCC#N)[C@@H](C)O | CC=O.CCCCOCC#N | 64 ± 3 | 384 ± 3
C[C@@H](O)[C@@H](C)NCl | CC=O.CCNCl | 69 ± 2 | 397 ± 2